Reactions found by calculation (gas phase, electronic energies; relative to separate molecules; products apart, ions in contact; closed-shell steps only; machine-learned potential)

reactant: CN1SN1C(N=O)[NH2:3].O=[C:1](C#CO)[Br:2]
product: CN1SN1C(N=O)[NH:3][C:1](=O)C#CO.[BrH:2]
bonds: broken C1–Br2, N3–H4; formed C1–N3, Br2–H4
reaction energy: -0.44 ± 0.04 eV
barrier: 0.49 ± 0.04 eV

reactant: CN1SN1C(N=O)[NH2:3].O=[C:1](Br)[C:2]#CO
product: CN1SN1C(N=O)[NH:3][C:1](=O)Br.OC#[CH:2]
bonds: broken C1–C2, N3–H4; formed C1–N3, C2–H4
reaction energy: -0.32 ± 0.04 eV
barrier: 2.51 ± 0.04 eV

reactant: C[N+:2](C)=C(CO)[OH:1]
product: C[NH+:2](C)C(CO)=[O:1]
bonds: broken O1–H3; formed N2–H3
reaction energy: +0.13 ± 0.02 eV
barrier: 2.28 ± 0.02 eV

reactant: C[N+](C)=C([CH2:1][OH:3])[OH:2]
product: C[N+](C)=C1[CH2:1][O:2]1.[OH2:3]
bonds: broken C1–O3, O2–H4; formed C1–O2, O3–H4
reaction energy: +1.32 ± 0.02 eV
barrier: 2.29 ± 0.02 eV

reactant: C[N+:2](=C(CO)[OH:1])[CH3:3]
product: C/[N:2]=C(\CO)[OH+:1][CH3:3]
bonds: broken N2–C3; formed O1–C3
reaction energy: +1.64 ± 0.02 eV
barrier: 3.11 ± 0.02 eV

reactant: C[N+](C)=C[C@@H:1]([C@@H]1CO1)[C:2](C)(C)[CH3:3]
product: C[N+](C)=C[C:1](C1CO1)=[C:2](C)C.[CH4:3]
bonds: broken C1–H4, C2–C3; formed H4–C3
reaction energy: +0.50 ± 0.04 eV
barrier: 3.56 ± 0.04 eV

reactant: C1=NOC[CH2:1]1.Cln1nccc1C#[CH:2]
product: C1=[CH:1]CO[N-]1.Cl[N+]1=NC=CC1=C=[CH2:2]
bonds: broken C1–H3; formed H3–C2
reaction energy: +1.65 ± 0.10 eV
barrier: 1.85 ± 0.10 eV

reactant: C1=[N:1]OC[CH2:2]1.Cln1nccc1[C:4]#[CH:3]
product: Cln1nccc1/[CH:4]=[CH:3]/[N:1]1C=[CH:2]CO1
bonds: broken C2–H5; formed N1–C3, H5–C4
reaction energy: -0.94 ± 0.04 eV
barrier: 1.91 ± 0.04 eV

reactant: C#C[c:2]1cc[n:3]n1Cl.C1=NO[CH2:1]C1
product: C#C[C@:2]1([C@@H:1]2CC=NO2)C=C[NH:3]N1Cl
bonds: broken C1–H4; formed C1–C2, H4–N3
reaction energy: +0.25 ± 0.04 eV
barrier: 2.86 ± 0.10 eV

reactant: C1C[CH:1]=NO1.Cln1nc[cH:3]c1C#[CH:2]
product: ClN1N=C[CH:3]([C:1]2=NOCC2)C1=C=[CH2:2]
bonds: broken C1–H4; formed C1–C3, H4–C2
reaction energy: -0.17 ± 0.04 eV
barrier: 2.87 ± 0.04 eV

reactant: C1=NO[CH2:1]C1.Cln1nc[cH:3]c1C#[CH:2]
product: ClN1N=C[CH2:3]C1=C=[CH:2][CH:1]1CC=NO1
bonds: broken C1–H4; formed C1–C2, H4–C3
reaction energy: -0.16 ± 0.04 eV
barrier: 3.61 ± 0.04 eV